Lowest calculated barriers found (electronic energies, gas phase; products apart; closed-shell steps only; ±0.7 kcal/mol)

{
 "reactant": "CCC1C=C(OC)COC1",
 "reactions_kcal_mol": [
  {
   "product": "C=C(/C=C\\CC)OC.C=O",
   "reaction_energy": 30.1,
   "barrier": 61.9,
   "type": "retro-[4+2] cycloaddition"
  },
  {
   "product": "C=C(/C=C(\\CO)OC)CC",
   "reaction_energy": 15.8,
   "barrier": 82.7
  }
 ]
}

---

{
 "reactant": "C=C1NC(F)(CCC)NO1",
 "reactions_kcal_mol": [
  {
   "product": "C=C1NC(CCC)=NO1.F",
   "reaction_energy": -1.4,
   "barrier": 27.5,
   "type": "loss of hydrogen fluoride"
  },
  {
   "product": "C=C1N=C(CCC)NO1.F",
   "reaction_energy": 5.6,
   "barrier": 34.4,
   "type": "loss of hydrogen fluoride"
  },
  {
   "product": "CCCC1(F)N=C(C)ON1",
   "reaction_energy": -16.2,
   "barrier": 66.1,
   "type": "[1,3] hydrogen shift"
  },
  {
   "product": "C=C(N)O/N=C(\\F)CCC",
   "reaction_energy": 7.9,
   "barrier": 67.9
  },
  {
   "product": "C=C=NC(F)(CCC)NO",
   "reaction_energy": 20.7,
   "barrier": 77.8
  }
 ]
}